Calculated reactions and barriers (gas phase, no zero-point energy; products apart; ±0.8 kcal/mol)

CC#CN(CC)[C:1]1(C)[O:2][CH2:3][O:4]1 → CC#CN(CC)[C:1](C)=[O:4].[O:2]=[CH2:3] (retro-[2+2] cycloaddition): broken C1–O2, C3–O4; ΔE -11.6 kcal/mol; Ea = 27.4 kcal/mol

CC1([N:2](C#[C:1]C)[CH2:3][CH3:4])OCO1 → CC1([N:2]=C=[CH:1]C)OCO1.[CH2:3]=[CH2:4] (loss of ethylene): broken N2–C3, C4–H5; formed C1–H5; ΔE 14.0 kcal/mol; Ea = 53.9 kcal/mol

CC[N:2](C#[C:1]C)[C:3]1(C)OCO1 → CC[N:2]=C=[C:1](C)[C:3]1(C)OCO1 ([1,3] shift of a group): broken N2–C3; formed C1–C3; ΔE -11.5 kcal/mol; Ea = 75.5 kcal/mol

CC#C[N:1](C1(C)OCO1)[CH2:2][CH3:3] → CC#C[NH:1]C1(C)OCO1.[CH2:2]=[CH2:3] (loss of ethylene): broken N1–C2, C3–H4; formed N1–H4; ΔE 22.7 kcal/mol; Ea = 79.3 kcal/mol